Calculated relative energies of isomers, kcal/mol (gas phase, no zero-point energy; best shapes found)

| isomer | energy |
|---|---|
| ClC1C=CN=N1 | 0.0 |
| C=C=N/N=C/Cl | 21.6 ± 2.1 |
| Cl[C@]12C[C@H]1N=N2 | 43.4 ± 2.1 |
| ClC1CC#[N+][N-]1 | 68.2 ± 2.1 |

| isomer | energy |
|---|---|
| C#C[C@H]1C(=O)N[C@H]1CC(C)=O | 0.0 |
| C#C[C@H]1C(O)=N[C@H]1CC(C)=O | 16.1 ± 0.8 |
| C[C@@]1(O)C=C=C2C(=O)N[C@H]2C1 | 27.5 ± 0.8 |

| isomer | energy |
|---|---|
| S=C=CC1CC1 | 0.0 |
| SC#CC1CC1 | 11.3 ± 0.4 |
| S/C=C1/[C@@H]2C[C@H]12 | 23.7 ± 0.4 |

| isomer | energy |
|---|---|
| C#C[C@H]1C(=O)N[C@H]1C(F)F | 0.0 |
| C=C=CC(=O)NC=C(F)F | 0.9 ± 0.7 |
| C#C[C@H]1C(O)=N[C@H]1C(F)F | 16.1 ± 0.7 |
| C#C/C=C([O-])\[NH+]=C\C(F)F | 30.6 ± 0.7 |

| isomer | energy |
|---|---|
| CC[O+](C)[BH-](C)Cl | 0.0 |
| C[BH2-][O+](C)C(C)Cl | 38.5 ± 0.5 |
| C[BH2-][O+](C)CCCl | 40.7 ± 0.5 |

| isomer | energy |
|---|---|
| F[C@H]1CN2CCS[C@]12F | 0.0 |
| CC/N=C/C(F)C(F)=S | 7.1 ± 0.6 |
| CC/N=C\C(F)C(F)=S | 10.5 ± 0.6 |
| FC(=S)C(F)CN1CC1 | 23.3 ± 0.6 |
| F/C(S)=C(\F)CN1CC1 | 33.6 ± 0.6 |

| isomer | energy |
|---|---|
| CC(O)SCOC=O | 0.0 |
| C[C@]1(O)SCO[C@@H]1O | 0.1 ± 0.6 |
| CC(=O)SCOCO | 3.9 ± 0.6 |
| CC(=O)C(O)OCS | 5.9 ± 0.6 |
| CC(O)(C=O)SCO | 9.5 ± 0.6 |
| C=C(O)C(O)OCS | 20.2 ± 0.6 |

| isomer | energy |
|---|---|
| C#CCC(Cc1ccc(Cl)cc1)N=C=O | 0.0 |
| C#CC[C@H]1NC(=O)[C@@H]1c1ccc(Cl)cc1 | 8.6 ± 1.1 |
| C#CC[C@@H]1[C@@H](c2ccc(Cl)cc2)N1C=O | 29.8 ± 1.1 |
| C#CC/C=[NH+]/C([O-])=C/c1ccc(Cl)cc1 | 42.6 ± 1.1 |

| isomer | energy |
|---|---|
| C/C=C1/NCC/C1=C/Br | 0.0 |
| CC/N=C(\C#CBr)CC | 27.4 ± 0.6 |
| C/C=C(\C#CBr)NCC | 30.6 ± 0.6 |

| isomer | energy |
|---|---|
| CC(CC#N)N=C=O | 0.0 |
| N#CCC1CC(=O)N1 | 8.6 ± 0.6 |
| N#CCC1CC(O)=N1 | 22.9 ± 0.6 |
| N#CCC(N)C=C=O | 24.0 ± 0.6 |
| N=C1CC2CC(=O)N12 | 37.1 ± 0.6 |